Calculated relative energies of isomers, kJ/mol (gas phase, no zero-point energy; best shapes found; machine-learned potential, ±3 kJ/mol)

CCC(=O)/C(N)=C(/C)O  0
CCC(=O)C(N)C(C)=O  2
C/C=C(/O)C(N)C(C)=O  36
C=C(O)C(N)C(=O)CC  45
CCC(=O)[C@@H]1N[C@]1(C)O  67

C/C=C\C(=N)C(CC)OC  0
CC=C=C(N)C(CC)OC  62
C/C=C1/COC(CC)[C-]1[NH3+]  184
C=C/[C-]=C(\[NH3+])C(CC)OC  274

C[C@@H]1[C@H]2O[C@@H](S)[C@H](C)[C@@H]12  0
C/C(=C/S)[C@H]1[C@H](C)[C@H]1O  24
C[C@@H]1[C@@H](O)[C@H]1[C@@H](C)C=S  31

C=C1CCNC1CCl  0
C/C(=C/CCl)CC=N  26
C=NC(CCl)C(=C)C  53
C[C@@]12CCN1[C@H]2CCl  111
C[C@@]12CCN1[C@@H]2CCl  121
C=C1[CH-]C[NH2+]C1CCl  239